Easiest reactions found, calculated (gas phase, no zero-point energy; relative to separate molecules; closed-shell steps only; machine-learned potential, ±4 kJ/mol)

C/C=C(\C)N=N.C[C@@H]1N[C@@H]2N[C@@H]21
- C/C=C(C)/N=N/[C@H]1N[C@@H](C)[CH-][NH2+]1: barrier 241 kJ/mol; energy change 20 kJ/mol